Calculated reactions, lowest barriers found (electronic energies, gas phase; products apart; machine-learned potential, ±0.6 kcal/mol)

From CC=C=C(C)C(O)F

| product | barrier (kcal/mol) | reaction energy (kcal/mol) |
|---|---|---|
| CC#CCC.O=CF | 39.8 | +8.2 |
| CC=C=C(C)C=O.F | 40.1 | +6.1 |
| C/C=C\C(C)(F)C=O | 56.6 | -11.1 |
| CC#C/C(C)=C/O.F | 60.0 | +14.7 |
| CC1=C([C@H](C)F)[C@H]1O | 69.2 | +20.4 |

From CCC(N)(CO)C[SiH3]

| product | barrier (kcal/mol) | reaction energy (kcal/mol) |
|---|---|---|
| CCC1(N)CO[SiH2]C1.[H][H] | 40.3 | -11.7 |
| C=C(CC)CO.N[SiH3] | 47.8 | +4.7 |
| CC/C(=C/[SiH3])CO.N | 60.6 | +15.6 |
| C/C=C(\CO)C[SiH3].N | 73.7 | +15.1 |
| CCC(=N)CO.C[SiH3] | 94.5 | +11.2 |
| C=O.CCC(N)C[SiH3] | 94.9 | +19.9 |
| CC.N=C(CO)C[SiH3] | 100.6 | +11.7 |
| CC/C(N)=C\[SiH3].CO | 101.2 | +18.4 |